Substitution at carbon, calculated barrier and reaction energy (electronic energies, gas phase; relative to the pair in contact; products in contact; ±0.7 kcal/mol)

barrier, reaction energy in kcal/mol
CC(N)OS(C)(=O)=O.[Br-]>>CBr.CC(N)OS(=O)[O-]  29.4  12.4
CCOS(C)(=O)=O.O=N[O-]>>CCOS(=O)[O-].CON=O  29.0  4.7
CC([SiH3])OS(C)(=O)=O.[Br-]>>CBr.CC([SiH3])OS(=O)[O-]  30.0  11.3
C#CCC(C)OS(C)(=O)=O.[N-]=[N+]=[N-]>>C#CCC(C)N=[N+]=[N-].CS(=O)(=O)[O-]  12.4  -30.1
C#CC(C)OS(C)(=O)=O.[C-]#N>>C#CC(C)OS(=O)[O-].CC#N  22.3  -35.5
CC(Br)OS(C)(=O)=O.[F-]>>CC(F)Br.CS(=O)(=O)[O-]  8.3  -42.5
CCOS(C)(=O)=O.O=N[O-]>>CCON=O.CS(=O)(=O)[O-]  12.6  -21.0
CCOS(C)(=O)=O.[OH-]>>CCOS(=O)[O-].CO  29.0  -26.4
CC(=O)[O-].CCOS(C)(=O)=O>>CCOS(=O)[O-].COC(C)=O  25.5  -1.4
CS(=O)(=O)OCCC(F)(F)F.[Cl-]>>CS(=O)(=O)[O-].FC(F)(F)CCCl  18.4  -10.5
CCOS(C)(=O)=O.[O-]O>>CCOO.CS(=O)(=O)[O-]  6.7  -57.5
COCCOS(C)(=O)=O.O=N[O-]>>COCCOS(=O)[O-].CON=O  27.5  -1.9